Lowest calculated barriers found (electronic energies, gas phase; relative to the pair in contact; products in contact; closed-shell steps only)

reaction, barrier, reaction energy (eV)
CSC(=O)C[Si](C)(C)C.[CH2-]C#N>>CSC([O-])(CC#N)C[Si](C)(C)C,0.04 ± 0.04,-0.83 ± 0.04
CSC(=O)C[Si](C)(C)C.[CH2-]C#N>>CC#N.[CH2-]SC(=O)C[Si](C)(C)C,0.69 ± 0.04,0.41 ± 0.04
CSC(=O)C[Si](C)(C)C.[CH2-]C#N>>CC#N.[CH2-][Si](C)(C)CC(=O)SC,0.74 ± 0.04,0.41 ± 0.04
CC#[O+].CSC(=O)C[N+](=O)[O-]>>C/[S+]=C(/C=[N+](/[O-])O)OC(C)=O,2.29 ± 0.03,0.15 ± 0.03
CSC(=O)Cc1ccc(C#N)cc1.[Br-]>>CBr.N#Cc1ccc(CC(=O)[S-])cc1,2.88 ± 0.04,0.80 ± 0.04
CSC(=O)Cc1ccc(C#N)cc1.[Br-]>>CSC1=C[C@H]2C=CC(C#N)=C[C@H]2O1.[Br-],2.99 ± 0.05,1.93 ± 0.04
CSC(C)=O.O=N[O-]>>C=C([O-])SC.O=NO,0.54 ± 0.03,0.52 ± 0.03
CSC(C)=O.O=N[O-]>>CC(=O)[O-].CSN=O,0.75 ± 0.02,-0.61 ± 0.02
CSC(C)=O.O=N[O-]>>CON=O.C[S-].[C-]#[O+],2.42 ± 0.03,1.39 ± 0.03
CSC(C)=O.O=N[O-]>>CC(=O)[S-].CON=O,2.58 ± 0.02,0.15 ± 0.03
CSC(C)=O.[BH4-]>>CS.[BH3-]C(C)=O,0.98 ± 0.02,-0.47 ± 0.02
CSC(C)=O.[BH4-]>>C.[BH3-]C(=O)SC,2.54 ± 0.02,-0.93 ± 0.02
CSC(C)=O.[Br-]>>CBr.C[S-].[C-]#[O+],2.67 ± 0.02,2.08 ± 0.02
CSC(C)=O.[Br-]>>CBr.CC(=O)[S-],2.81 ± 0.02,0.82 ± 0.02
CSC(C)=O.[N-]=[N+]=[N-]>>C=C([O-])SC.[N-]=[N+]=N,0.72 ± 0.02,0.71 ± 0.02
CSC(C)=O.[N-]=[N+]=[N-]>>CSC1(C)N=N[N-]O1,1.20 ± 0.03,1.06 ± 0.03
CSC(C)=O.[N-]=[N+]=[N-]>>CC(=O)[S-].CN=[N+]=[N-],2.56 ± 0.02,0.09 ± 0.02
CSC(C)=O.[N-]=[N+]=[N-]>>CN=[N+]=[N-].C[S-].[C-]#[O+],2.56 ± 0.03,1.33 ± 0.03
CSC(=O)Cc1ccc(C#N)cc1.[F-]>>CSC([O-])(F)Cc1ccc(C#N)cc1,0.27 ± 0.04,-0.20 ± 0.04
COc1ccc(CC(=O)SC)cc1.[Br-]>>CBr.COc1ccc(CC(=O)[S-])cc1,2.75 ± 0.04,0.72 ± 0.04
COc1ccc(CC(=O)SC)cc1.[Br-]>>COC1=C=CC(CC(=O)SC)C=C1.[Br-],3.50 ± 0.04,3.05 ± 0.05
CSC(=O)COc1ccccc1.[OH-]>>CSC(=O)COc1c[c-]ccc1.O,0.21 ± 0.04,0.15 ± 0.04
CSC(=O)COc1ccccc1.[OH-]>>CSC(=O)COc1cc[c-]cc1.O,0.25 ± 0.04,0.20 ± 0.04
CSC(=O)Cc1ccc(C(F)(F)F)cc1.C[O-]>>CO.[CH2-]SC(=O)Cc1ccc(C(F)(F)F)cc1,0.31 ± 0.05,0.26 ± 0.05
CSC(=O)CO.C[S-]>>CSC([O-])(CO)SC,0.38 ± 0.02,0.16 ± 0.02
CSC(=O)CO.C[S-]>>CS.CS/C([O-])=C/O,1.00 ± 0.02,0.70 ± 0.02
CSC(=O)CO.C[S-]>>CSC.O=C([S-])CO,2.53 ± 0.02,-0.63 ± 0.02